Partners for O=C(Cl)COc1ccccc1: lowest calculated barriers found (gas phase, no zero-point energy; reactants and products apart; machine-learned potential, ±1 kcal/mol)

hydrazine: Cl.NNC(=O)COc1ccccc1, barrier 8 kcal/mol, ΔE -19 kcal/mol
formonitrile oxide: O=C(Cl)COC1=CC=C[C@@H]2ON=C[C@H]12, barrier 22 kcal/mol, ΔE -13 kcal/mol
hydrogen bromide: Cl.O=C(Br)COc1ccccc1, barrier 26 kcal/mol, ΔE -2 kcal/mol
methylamine: CNC(O)(Cl)COc1ccccc1, barrier 30 kcal/mol, ΔE -12 kcal/mol
cyclopentadiene: O=C(Cl)COC1=CC=C[C@@H]2[C@H]1[C@H]1C=C[C@@H]2C1, barrier 34 kcal/mol, ΔE 1 kcal/mol
nitrone: C=NC.O=C(COc1ccccc1)OCl, barrier 35 kcal/mol, ΔE 4 kcal/mol
methyl vinyl ether: COC(C)O/C(Cl)=C/Oc1ccccc1, barrier 37 kcal/mol, ΔE -2 kcal/mol
imidazole: O=C(Cl)COC1=C[C@@H]2C=C[C@H]1[C@@H]1NC=N[C@H]21, barrier 42 kcal/mol, ΔE 17 kcal/mol